Ring closure (ring of 4), calculated barrier and reaction energy (electronic energies, gas phase; closed-shell steps only; machine-learned potential)

barrier, reaction energy in kcal/mol
C=C/C(N)=C(/P)CC | CCC1(P)CC=C1N | 45.5 ± 0.6 | 8.1 ± 0.6
O=NC1=C(Cl)OSCC1 | ClC12ON=C1CCSO2 | 32.2 ± 0.6 | 1.0 ± 0.6
C=C1C=NBNC1 | B1NCC2=CN1C2 | 85.0 ± 0.5 | 74.4 ± 0.5
C=C(N=C=O)OCC | CCOC1=NC(=O)C1 | 33.2 ± 0.6 | 7.3 ± 0.6
C=CC1=CCC1=O | O=C1CC2CC=C12 | 57.9 ± 0.3 | 33.7 ± 0.3
C=CCC([O-])C#CC | C=CCC1[C-]=C(C)O1 | 42.8 ± 0.3 | 20.8 ± 0.3
CC/C(SN)=C(\Cl)N=O | CCC1(SN)ON=C1Cl | 30.3 ± 0.6 | -1.2 ± 0.6
C=N/C(F)=C/[C@@H](C)[C@H](P)Br | C[C@@H]([C@H](P)Br)[C@@H]1CN=C1F | 37.1 ± 0.7 | 1.4 ± 0.7
C/C=C(\C)C(=S)NC | CNC1=C(C)C(C)S1 | 38.5 ± 0.6 | 16.8 ± 0.6
C=CCC([O-])c1ccc(C#N)cc1 | C=CC[C@@H]1O[C@H]2C=C(C#N)[CH-]C=C21 | 47.0 ± 0.9 | 45.3 ± 0.9
C=C(C)c1c[pH][nH][pH]s1 | CC1=C2SPNPC2C1 | 44.8 ± 0.6 | 2.8 ± 0.6
CCSC(=C=O)C=S | CCSC1=CSC1=O | 4.4 ± 0.6 | -0.9 ± 0.6